Calculated start, saddle point and product (electronic energies, gas phase; from a machine-learned potential, ±0.5 kcal/mol)

CN1OCCC[SiH2]1 → CN[SiH]1CCCO1

18
reactant, positions in Å
C -1.2 -1.0 1.9
N -0.6 -0.5 0.7
O 0.3 0.6 1.1
C 0.1 1.7 0.1
C 0.1 1.2 -1.3
C 1.0 -0.0 -1.5
Si 0.3 -1.4 -0.4
H -0.4 -1.3 2.6
H -1.8 -0.3 2.4
H -1.8 -1.9 1.7
H 0.9 2.3 0.3
H -0.9 2.2 0.4
H 0.4 2.0 -2.0
H -0.9 1.0 -1.6
H 2.0 0.2 -1.2
H 1.0 -0.3 -2.6
H -0.5 -2.4 -1.1
H 1.4 -2.1 0.2

18
transition state, 39 kcal/mol above the reactant
C -1.6 -1.4 1.7
N -1.1 -0.8 0.5
O 0.4 0.5 1.0
C 0.5 1.7 0.2
C 0.2 1.4 -1.3
C 0.9 0.1 -1.6
Si 0.5 -1.0 -0.1
H -0.9 -1.8 2.3
H -2.2 -0.6 2.2
H -2.4 -2.1 1.4
H 1.5 2.1 0.3
H -0.2 2.4 0.6
H 0.6 2.2 -1.9
H -0.8 1.3 -1.4
H 2.0 0.2 -1.6
H 0.6 -0.4 -2.5
H -0.2 -2.3 -0.7
H 1.6 -1.7 0.7

18
product, -76 kcal/mol relative to the reactant
C -1.4 -2.3 1.4
N -1.0 -1.4 0.3
O 0.3 1.0 1.0
C 0.7 2.1 0.2
C 0.3 1.7 -1.3
C 0.8 0.2 -1.4
Si 0.4 -0.5 0.3
H -0.5 -2.6 1.9
H -2.0 -1.9 2.1
H -1.8 -3.2 1.0
H 1.7 2.3 0.3
H 0.1 3.0 0.5
H 0.8 2.4 -2.0
H -0.7 1.8 -1.4
H 1.9 0.2 -1.6
H 0.3 -0.3 -2.2
H -1.8 -1.1 -0.2
H 1.4 -1.3 0.9

Bond lengths, start to saddle to product (Å; atoms in order): N2–O3 1.46, 2.10, 2.86; Si7–H17 1.48, 1.60, 2.35; N2–H17 2.60, 2.06, 1.01; O3–Si7 2.47, 1.80, 1.66